Calculated reactions, lowest barriers found (gas phase, electronic energies; reactants and products apart; closed-shell steps only)

CC1=COCC(O)/C1=C\Cl
* CC1=COC[C@H]2O[C@@]12CCl, barrier 283 ± 3 kJ/mol   energy change 62 ± 3 kJ/mol
* C=CO.CC(=C=CCl)C=O, barrier 309 ± 3 kJ/mol   energy change 179 ± 3 kJ/mol
* CC(=C=CCl)COCC=O, barrier 319 ± 3 kJ/mol   energy change 151 ± 3 kJ/mol
* CC(=C/OCC=O)/C=C/Cl, barrier 382 ± 3 kJ/mol   energy change 73 ± 3 kJ/mol

* * *

CCP(C#N)ON
* C=C.N#CPON, barrier 256 ± 2 kJ/mol   energy change 155 ± 2 kJ/mol
* CCP=C=N.N=O, barrier 280 ± 2 kJ/mol   energy change 267 ± 2 kJ/mol
* C=C.N=C=PON, barrier 284 ± 2 kJ/mol   energy change 245 ± 2 kJ/mol
* CCP1ONC1=N, barrier 351 ± 2 kJ/mol   energy change 81 ± 2 kJ/mol

* * *

CC1=CC([O-])=C=[S+]C1=S
* CC1=CC(=C=O)SC1=S, barrier 69 ± 9 kJ/mol   energy change -226 ± 9 kJ/mol
* Cc1cc(=O)c(=S)c1=S, barrier 102 ± 9 kJ/mol   energy change -199 ± 9 kJ/mol
* CC1=CC(=O)[C@@]23S[C@@]12S3, barrier 128 ± 9 kJ/mol   energy change -56 ± 9 kJ/mol
* CC1=CC2([C]O2)SC1=S, barrier 202 ± 9 kJ/mol   energy change 28 ± 9 kJ/mol
* C=C1C=C([O-])[C]SC1=[SH+], barrier 241 ± 9 kJ/mol   energy change 168 ± 9 kJ/mol

* * *

C=C[C@]1(F)N2C(=O)C[C@@]21C
* C=CC(F)(N=C=O)C(=C)C, barrier 71 ± 3 kJ/mol   energy change -121 ± 3 kJ/mol
* CC12CC(=N1)OCC=C2F, barrier 164 ± 3 kJ/mol   energy change 85 ± 3 kJ/mol
* C=CC1(F)NC(=O)CC1=C, barrier 219 ± 3 kJ/mol   energy change -183 ± 3 kJ/mol
* C=CC1(F)N=C(O)CC1=C, barrier 247 ± 3 kJ/mol   energy change -125 ± 3 kJ/mol
* C=C=C(F)C1(C)CC(O)=N1, barrier 270 ± 3 kJ/mol   energy change 37 ± 3 kJ/mol

* * *

CC(=O)CCC(=O)C[C@H](O)[C@H]1CO1
* C=C(O)CCC(C)=O.O=CC1CO1, barrier 181 ± 2 kJ/mol   energy change 119 ± 2 kJ/mol
* CC(=O)CCC(=O)CC(O)C(C)=O, barrier 275 ± 9 kJ/mol   energy change -123 ± 2 kJ/mol
* CC(=O)CCC(=O)CC(O)CC=O, barrier 275 ± 9 kJ/mol   energy change -91 ± 2 kJ/mol
* C=C(O)CCC(=O)C[C@H](O)[C@H]1CO1, barrier 308 ± 2 kJ/mol   energy change 62 ± 2 kJ/mol
* CCC(=O)C[C@H](OC(C)=O)[C@H]1CO1, barrier 325 ± 2 kJ/mol   energy change -34 ± 2 kJ/mol
* C1CO1.CC(=O)CCC(=O)CC=O, barrier 390 ± 2 kJ/mol   energy change 89 ± 2 kJ/mol

* * *

O=C[C@H]1N[C@H]1Cl
* [O-]/C=C/[NH+]=C/Cl, barrier 135 ± 2 kJ/mol   energy change 47 ± 2 kJ/mol
* Cl.O=CC1C=N1, barrier 221 ± 2 kJ/mol   energy change 96 ± 2 kJ/mol
* N=CC(Cl)C=O, barrier 235 ± 9 kJ/mol   energy change -55 ± 2 kJ/mol
* NC(Cl)C=C=O, barrier 245 ± 9 kJ/mol   energy change -71 ± 2 kJ/mol
* O/C=C1/NC1Cl, barrier 299 ± 2 kJ/mol   energy change 84 ± 2 kJ/mol

* * *

C=C=C1NC=CC(C)(N)S1
* C/C(N)=C\C=N.C=C=C=S, barrier 154 ± 3 kJ/mol   energy change 127 ± 3 kJ/mol
* C=C1C(=S)NC1/C=C(/C)N, barrier 176 ± 3 kJ/mol   energy change -47 ± 3 kJ/mol
* C=CC1=NC=CC(C)(N)S1, barrier 192 ± 3 kJ/mol   energy change -96 ± 3 kJ/mol
* C=C=C=N/C=C\C(C)(N)S, barrier 310 ± 9 kJ/mol   energy change 111 ± 3 kJ/mol

* * *

ClC1(Cl)[C@H]2C[C@H]21.NC(=O)C(=O)Cl
* N[C@]1(C(=O)Cl)O[C@H]1CC=C(Cl)Cl, barrier 227 ± 4 kJ/mol   energy change -48 ± 4 kJ/mol
* NC(=O)C(=O)C(Cl)(Cl)[C@H]1C[C@H]1Cl, barrier 295 ± 4 kJ/mol   energy change -126 ± 4 kJ/mol

* * *

N#CNC/C(Cl)=N/S
* N#C[N-]C/C(Cl)=[NH+]/S, barrier 176 ± 2 kJ/mol   energy change 166 ± 3 kJ/mol
* SNC1(Cl)CN=C=N1, barrier 275 ± 2 kJ/mol   energy change 253 ± 2 kJ/mol
* N=C=NC/C(Cl)=N/S, barrier 344 ± 2 kJ/mol   energy change 20 ± 2 kJ/mol

* * *

CC(=O)CC(O)OC(F)(F)F
* CC(=O)CC=O.OC(F)(F)F, barrier 178 ± 3 kJ/mol   energy change 52 ± 3 kJ/mol
* C/C(O)=C\C(O)OC(F)(F)F, barrier 280 ± 3 kJ/mol   energy change 49 ± 3 kJ/mol
* C=C(O)CC(O)OC(F)(F)F, barrier 284 ± 3 kJ/mol   energy change 44 ± 3 kJ/mol

* * *

COB1CO/C(=C/O)C1=O
* COB1COC(C=O)=C1O, barrier 10 ± 3 kJ/mol   energy change -36 ± 3 kJ/mol
* COB1COC(C=O)C1=O, barrier 274 ± 3 kJ/mol   energy change 25 ± 3 kJ/mol
* O/C=C1/OC[BH-]2OC[O+]=C21, barrier 304 ± 3 kJ/mol   energy change 172 ± 3 kJ/mol

* * *

CCCC(N)(O)C=O
* CCC[C@]1(N)O[C@@H]1O, barrier 164 ± 2 kJ/mol   energy change 68 ± 2 kJ/mol
* CCCC(=O)C=O.N, barrier 164 ± 2 kJ/mol   energy change 51 ± 2 kJ/mol
* CCCC(=N)C=O.O, barrier 243 ± 2 kJ/mol   energy change 55 ± 2 kJ/mol
* CCCC(N)=C=O.O, barrier 285 ± 2 kJ/mol   energy change 105 ± 2 kJ/mol